Computed reactions, easiest found (gas phase, electronic energies; products apart; machine-learned potential, ±0.3 kcal/mol)

C/C(O)=C1/C=CC1

| product | reaction energy (kcal/mol) | barrier (kcal/mol) |
|---|---|---|
| C=CC=C=C(C)O | +3.9 | 42.4 |
| CC(=O)C1=CCC1 | -12.5 | 69.3 |
| C=C(O)C1=CCC1 | -2.3 | 74.9 |
| CC(O)C1=CC=C1 | +39.3 | 81.6 |
| C=C=C1C=CC1.O | +30.5 | 83.6 |